Calculated reaction path (gas phase, electronic energies; from a machine-learned potential, ±0.5 kcal/mol)

C=C(C)COC(=O)Cl → C=C1COC(O)(Cl)C1

15
reactant, positions in Å
C -0.32 1.02 1.15
C 0.51 0.29 0.41
C 1.96 0.65 0.20
C 0.10 -0.96 -0.29
O -1.31 -1.24 -0.15
C -2.08 -0.66 -1.05
O -1.75 -0.00 -1.98
Cl -3.75 -1.03 -0.68
H -1.35 0.74 1.29
H 0.03 1.92 1.64
H 2.61 -0.18 0.49
H 2.15 0.86 -0.85
H 2.23 1.52 0.78
H 0.35 -0.91 -1.35
H 0.59 -1.83 0.15

15
transition state, 61.3 kcal/mol above the reactant
C -0.60 0.62 0.96
C 0.62 0.06 0.54
C 1.47 0.82 -0.28
C 0.39 -1.40 0.20
O -0.95 -1.42 -0.30
C -1.28 -0.07 -0.59
O -0.77 0.46 -1.62
Cl -3.03 0.14 -0.40
H -1.22 0.07 1.66
H -0.69 1.70 0.99
H 2.31 0.32 -0.74
H 0.53 0.80 -1.14
H 1.63 1.86 -0.01
H 1.09 -1.73 -0.57
H 0.45 -2.06 1.06

15
product, +6.1 kcal/mol relative to the reactant
C -0.57 0.80 0.53
C 0.76 0.11 0.49
C 1.94 0.60 0.86
C 0.52 -1.26 -0.11
O -0.88 -1.29 -0.45
C -1.32 0.03 -0.53
O -1.05 0.59 -1.76
Cl -3.09 -0.03 -0.27
H -1.07 0.64 1.49
H -0.53 1.86 0.31
H 2.84 0.01 0.78
H -1.42 0.02 -2.44
H 2.03 1.60 1.26
H 1.12 -1.41 -1.00
H 0.70 -2.07 0.59

Changing bonds at start, saddle and product (Å; atoms numbered as listed): C3–H12 1.09, 1.28, 4.75; C1–C6 3.29, 1.83, 1.52; O7–H12 4.15, 1.43, 0.96


N/C=C/COO → N[C@H]1O[C@@H]1CO

13
reactant, positions in Å
C 0.37 0.69 -0.77
C 0.67 -0.45 -0.15
C 0.17 -0.80 1.22
O -0.77 0.13 1.74
O -2.00 -0.05 0.98
N 0.89 1.10 -2.00
H -0.29 1.40 -0.30
H 1.32 -1.18 -0.62
H -0.27 -1.80 1.23
H 0.97 -0.77 1.96
H -2.58 -0.34 1.69
H 1.31 0.36 -2.54
H 0.24 1.64 -2.56

13
transition state, 39.1 kcal/mol above the reactant
C 0.34 0.67 -0.52
C 0.74 -0.50 0.06
C 0.21 -0.83 1.39
O -0.78 -0.03 1.83
O -1.83 -0.15 -0.24
N 0.60 1.02 -1.80
H -0.15 1.42 0.08
H 1.34 -1.22 -0.47
H -0.02 -1.90 1.46
H 1.02 -0.66 2.14
H -2.33 0.03 0.57
H 0.85 0.30 -2.45
H 0.07 1.78 -2.19

13
product, -52.0 kcal/mol relative to the reactant
C -0.01 0.72 -0.63
C 0.26 -0.57 -0.04
C 0.11 -0.84 1.43
O -0.90 -0.05 2.00
O -0.98 -0.36 -0.73
N 0.66 1.16 -1.79
H -0.34 1.53 0.01
H 0.95 -1.23 -0.57
H -0.10 -1.91 1.57
H 1.04 -0.61 1.95
H -1.65 -0.11 1.40
H 0.91 0.39 -2.39
H 0.10 1.81 -2.32

Changing bonds at start, saddle and product (Å; atoms numbered as listed): O4–O5 1.46, 2.32, 2.75; O5–H11 0.96, 0.97, 2.25; C1–O5 3.04, 2.34, 1.46; C2–O5 2.93, 2.61, 1.44; O4–H11 1.87, 2.00, 0.96


CC1(CS)NCS1 → C/C(CS)=[NH+]/C[S-] (ring opening)

16
reactant, positions in Å
C -1.03 1.14 0.69
C -0.11 0.14 0.05
C 0.98 0.79 -0.81
S 0.35 1.68 -2.25
N 0.53 -0.79 1.01
C 0.19 -2.05 0.33
S -0.94 -1.25 -0.87
H -1.81 0.63 1.25
H -1.50 1.77 -0.06
H -0.46 1.77 1.37
H 1.69 0.03 -1.12
H 1.51 1.52 -0.20
H -0.09 0.60 -2.90
H 0.02 -0.74 1.89
H -0.30 -2.79 0.96
H 1.05 -2.50 -0.16

16
transition state, 26.4 kcal/mol above the reactant
C -0.84 1.37 0.88
C -0.02 0.28 0.30
C 1.00 0.65 -0.73
S 0.35 1.55 -2.15
N 0.09 -0.87 0.96
C 0.20 -2.01 0.05
S -1.02 -1.62 -1.25
H -1.48 1.01 1.68
H -1.45 1.80 0.09
H -0.18 2.17 1.25
H 1.57 -0.21 -1.06
H 1.69 1.35 -0.24
H -0.40 0.49 -2.54
H -0.61 -1.00 1.68
H -0.03 -2.92 0.60
H 1.21 -2.09 -0.33

16
product, +11.6 kcal/mol relative to the reactant
C -0.51 1.47 1.22
C 0.12 0.38 0.43
C 1.15 0.73 -0.58
S 0.23 1.11 -2.11
N -0.32 -0.83 0.53
C -0.04 -1.98 -0.37
S -1.36 -1.99 -1.57
H -1.37 1.11 1.78
H -0.83 2.25 0.54
H 0.22 1.89 1.91
H 1.88 -0.06 -0.74
H 1.66 1.64 -0.28
H -0.49 -0.10 -2.13
H -1.16 -0.97 1.08
H -0.03 -2.86 0.27
H 0.95 -1.84 -0.79

Bond lengths, start to saddle to product (Å; atoms in order): C2–S7 1.86, 2.65, 3.43